Computed reactions, easiest found (gas phase, electronic energies; relative to separate molecules; closed-shell steps only; ±0.8 kcal/mol)

**C1=CCC=C1.COC(=O)CC(C)C**

| product | barrier (kcal/mol) | reaction energy (kcal/mol) | kind |
|---|---|---|---|
| CC(C)CC(=O)OCC1C=CCC1 | 60.5 | -21.1 | addition |

**C=[N+]=[N-].COC(=O)CNC(C)=O**

| product | barrier (kcal/mol) | reaction energy (kcal/mol) | kind |
|---|---|---|---|
| COC1(CNC(C)=O)N=NCO1 | 31.9 | -7.8 | [3+2] cycloaddition |
| COC(=O)CNC1(C)N=NCO1 | 32.6 | -7.0 | [3+2] cycloaddition |

**C=[N+]=[N-].COC(=O)CC1CCC1**

| product | barrier (kcal/mol) | reaction energy (kcal/mol) | kind |
|---|---|---|---|
| COC1(CC2CCC2)N=NCO1 | 32.0 | -8.0 | [3+2] cycloaddition |
| C=NNC(C(=O)OC)C1CCC1 | 53.8 | -14.3 | addition |
| C=NN(C)OC(=O)CC1CCC1 | 73.1 | +13.6 |  |